Calculated relative energies of isomers, kcal/mol (gas phase, no zero-point energy; best shapes found; machine-learned potential, ±0.5 kcal/mol)

| isomer | energy |
|---|---|
| N=CC1CCOC1 | 0.0 |
| N/C=C1/CCOC1 | 1.3 |
| C=C(C=N)CCO | 1.7 |
| C=C(CN)CC=O | 1.8 |
| C=C/C(=C/N)CO | 3.9 |

| isomer | energy |
|---|---|
| CC1=CC(O)(O)OC1(C)O | 0.0 |
| CC(=O)/C(C)=C\C(O)(O)O | 6.5 |
| CC(=O)[C@@H](C)[C@@H]1OC1(O)O | 20.9 |
| C/C(O)=C(\C)C1OC1(O)O | 30.5 |